[1,6] hydrogen shift: 10 computed examples (gas phase, electronic energies; closed-shell steps only)

(barrier, reaction energy; kcal/mol)
- C/N=C(/Cl)[BH2-]C=C=[NH+]CN → C/[NH+]=C(/Cl)[BH2-]C=C=NCN: 23.4 ± 0.7, -9.9 ± 0.7
- C=C(C)C#CP(S)OC → COP(=S)=C=C=C(C)C: 45.9 ± 0.6, +11.4 ± 0.6
- C/C(N=N)=C(/F)N([SiH3])CO → C/C(=N\N)[C-](F)[N+](=[SiH2])CO: 60.3 ± 0.8, +23.2 ± 0.7
- C=C=C=C(/N=C/C)C(C)=O → CC#C/C([N+]#CC)=C(/C)[O-]: 60.2 ± 0.7, +11.7 ± 0.7
- OC1=CC=C=NC1 → OC1C=C[C]N=C1: 51.6 ± 2.1, +11.6 ± 0.5
- CCN(N)N=C=C=S → CCN([NH-])N=C=C=[SH+]: 36.0 ± 0.6, +9.9 ± 0.6
- C=NSC#CC(C)C → C/N=[S+]\[C-]=C=C(C)C: 58.2 ± 0.6, +24.0 ± 0.6
- N/C=C/S/C(F)=C\O → NC/C=[S+]\C(F)=C/[O-]: 37.5 ± 0.6, +29.7 ± 0.6
- C[N+](C)=CC(C#N)[N+](=O)[O-] → [CH2-]/[N+](C)=C\C(C#[NH+])[N+](=O)[O-]: 53.4 ± 0.8, +41.4 ± 0.7
- CC(=O)N=C=C(O)Cl → CC(O)=[N+]=C=C([O-])Cl: 23.0 ± 0.7, +3.9 ± 0.6